Easiest reactions found, calculated (electronic energies, gas phase; products apart; closed-shell steps only)

reaction, barrier, reaction energy (kcal/mol)
COCCOCOCCC(=O)O >> C=CC(=O)O.COCCOCO  63.0 ± 0.5  12.3 ± 0.5
COCCOCOCCC(=O)O >> CCOCOCCOC.O=C=O  74.8 ± 0.5  -4.3 ± 0.5
COCCOCOCCC(=O)O >> C=O.COCCOCCC(=O)O  76.0 ± 0.5  16.0 ± 0.5
COCCOCOCCC(=O)O >> COCCOC.O=CCC(=O)O  76.0 ± 0.5  12.1 ± 0.5
COCCOCOCCC(=O)O >> C=COCOCCOC.O[C]O  95.0 ± 0.5  68.8 ± 0.5
COCCOCOCCC(=O)O >> COCCOCOCC(=O)CO  133.1 ± 0.5  23.6 ± 0.5
C=C(C)COCOCS >> C=C(C)COCO.C=S  43.3 ± 0.6  19.0 ± 0.6
C=C(C)COCOCS >> C=C(C)C.O=COCS  48.4 ± 0.6  -11.5 ± 0.6
C=C(C)COCOCS >> C=C(C)COCS.C=O  72.0 ± 0.6  16.9 ± 0.6
C=C(C)COCOCS >> C=C(C)COC.O=CS  74.8 ± 0.6  6.5 ± 0.6
C=C(C)COCOCS >> CC(C=O)CCOCS  80.8 ± 0.6  -12.7 ± 0.6
OCCCOCOC[SiH3] >> C[SiH2]OCOCCCO  64.1 ± 0.6  -47.5 ± 0.6
OCCCOCOC[SiH3] >> C1CO1.OCCCO[SiH3]  72.5 ± 0.6  -2.6 ± 0.6
OCCCOCOC[SiH3] >> C=CCO.OCOC[SiH3]  73.2 ± 0.6  14.9 ± 0.6
OCCCOCOC[SiH3] >> C=CCOCOC[SiH3].O  73.6 ± 0.6  14.2 ± 0.6
OCCCOCOC[SiH3] >> COCCCO.O=C[SiH3]  74.7 ± 0.6  16.4 ± 0.6
[SiH3]COCOCc1ccc(Cl)cc1 >> COC[SiH2]OCc1ccc(Cl)cc1  62.5 ± 0.9  -31.2 ± 0.9
[SiH3]COCOCc1ccc(Cl)cc1 >> C[SiH2]OCOCc1ccc(Cl)cc1  67.4 ± 0.9  -46.1 ± 0.9
COCOCC=O >> C=CO.COC=O  59.7 ± 0.3  -5.6 ± 0.3
COCOCC=O >> CO[C]OCCO  61.2 ± 0.3  24.0 ± 0.3
COCOCC=O >> COC1COCO1  63.6 ± 0.3  -7.2 ± 0.3
COCOCC=O >> C1CO1.COC=O  70.5 ± 0.3  11.5 ± 0.3
COCOCC=O >> COCO/C=C/O  73.5 ± 0.3  11.1 ± 0.3
COCOCC=O >> COC.O=CC=O  75.8 ± 0.3  15.9 ± 0.3
COCOCC=O >> COCOC1CO1  76.4 ± 0.3  18.3 ± 0.3
COCOCC=O >> C=O.COCC=O  83.7 ± 0.3  16.9 ± 0.3
COCOCC=O >> CC(=O)COCO  98.1 ± 2.0  -18.4 ± 0.3
O=C(O)CCOCOCc1ccc(Cl)cc1 >> CCOCOCc1ccc(Cl)cc1.O=C=O  78.7 ± 1.1  -4.2 ± 1.1
O=C(O)CCOCOCc1ccc(Cl)cc1 >> O.O=C=CCOCOCc1ccc(Cl)cc1  85.0 ± 1.1  38.7 ± 1.1
COCOCC1CCC1 >> C=C.C=CCOCOC  69.8 ± 2.0  20.7 ± 0.4
COCOCC1CCC1 >> C=C1CCC1.COCO  73.9 ± 0.4  13.7 ± 0.4
COCOCC1CCC1 >> COC.O=CC1CCC1  75.8 ± 0.4  9.3 ± 0.4
COCOCC1CCC1 >> C=CCCCOCOC  82.5 ± 2.0  -3.3 ± 0.4
COCOCC1CCC1 >> COCOC1CCCC1  88.2 ± 0.4  -20.7 ± 0.4
COCOCC1CCC1 >> C1=CCC1.COCOC  93.2 ± 2.0  27.8 ± 0.4
COCOCC1CCC1 >> C.O=COCC1CCC1  101.3 ± 2.1  -18.9 ± 0.4
CS(=O)COCOCC=O >> C[S+](O)[CH-]OCOCC=O  50.6 ± 0.8  29.3 ± 0.7
CS(=O)COCOCC=O >> [CH2-][S+](O)COCOCC=O  51.2 ± 0.7  28.9 ± 0.7